Computed reactions, easiest found (electronic energies, gas phase; products apart; ±0.6 kcal/mol)

Start: CNC#CC(Cl)Br

| product | barrier (kcal/mol) | reaction energy (kcal/mol) | kind |
|---|---|---|---|
| CNC(Br)=C=CCl | 28.7 | -7.4 | [1,3] shift of a group |
| Br.CN=C=C=CCl | 30.4 | 14.1 | loss of hydrogen bromide |
| CNC(Cl)=C=CBr | 34.6 | -8.0 | [1,3] shift of a group |
| CN=C=C=CBr.Cl | 36.7 | 12.0 | loss of hydrogen chloride |

Start: C/N=C(\S)PC(C)OC

| product | barrier (kcal/mol) | reaction energy (kcal/mol) | kind |
|---|---|---|---|
| C/N=C(\[S-])[PH2+]C(C)OC | 37.1 | 14.7 | [1,3] hydrogen shift |
| CN/C(S)=P/C(C)OC | 43.6 | 0.0 | [1,3] hydrogen shift |
| C/C=P/C(S)=N/C.CO | 44.2 | 14.6 | loss of methanol |
| CN=C=PC(C)OC.S | 46.9 | 21.0 | loss of hydrogen sulfide |
| C=COC.CNC(=P)S | 47.5 | 22.5 |  |
| C/N=C\SPC(C)OC | 55.5 | -8.0 |  |
| C/N=C\P(S)C(C)OC | 57.3 | -7.5 |  |

Start: C=C(CN)/C(C=S)=C/C

| product | barrier (kcal/mol) | reaction energy (kcal/mol) | kind |
|---|---|---|---|
| C=C/C(=C\S)C(=C)CN | 28.4 | 2.0 | [1,5] hydrogen shift |
| C=C(C=N)/C(=C/C)CS | 33.6 | -4.0 |  |
| CC1CC(CN)=C1C=S | 37.3 | 1.9 | ring closure (ring of 4) |
| C=C/C(C=S)=C(\C)CN | 66.0 | 0.5 | [1,5] hydrogen shift |

Start: OC1=NC=NC(F)S1

| product | barrier (kcal/mol) | reaction energy (kcal/mol) | kind |
|---|---|---|---|
| OC(=S)/N=C\N=C/F | 21.8 | 15.2 | ring opening |
| OC(=S)/N=C\N=C\F | 22.0 | 16.3 | ring opening |
| O=C1NC=NC(F)S1 | 32.8 | -11.3 | [1,3] hydrogen shift |
| OC1(F)N=CN=CS1 | 45.7 | 3.8 | [1,5] shift of a group |
| O=C=N/C=N\C(F)S | 51.9 | 5.7 |  |
| OC1N=CN=C(F)S1 | 53.5 | 7.7 | [1,5] hydrogen shift |
| OC1=NC(F)N=CS1 | 54.8 | 0.1 | [1,3] shift of a group |